Isomers by computed energy, kcal/mol (gas phase, electronic energies; best shapes found; from a machine-learned potential, ±0.6 kcal/mol)

isomer,energy
C=NC1=C(C)NCCO1,0.0
C/N=C1\OC[C@H]2N[C@@]12C,2.5
C=C1NCCO/C1=N/C,4.5
CC12CN=C1OCCN2,12.8

isomer,energy
C[C@@H](F)C[C@H]1S[C@H]1C,0.0
C=C(F)CCC(C)S,5.6
C[C@H](S)[C@H]1C[C@@]1(C)F,11.4

isomer,energy
C=C(F)C(C)(C)NC,0.0
CN1C(C)(C)C1(C)F,5.8
CN[C@]1(C)C[C@@]1(C)F,7.5

isomer,energy
CC1(Br)CCC(=O)C1,0.0
CC1(Br)C=C(O)CC1,9.1
CC/C(C)=C\C(=O)Br,11.2
CC/C(C)=C/C(=O)Br,11.6
CCC(C)(Br)C=C=O,22.3
C[C@H]1C(O)=C[C@]1(C)Br,32.3
CCC1(Br)C=C(O)C1,33.7

isomer,energy
C=C(CC)C[SiH2]C,0.0
CC/C=C/C[SiH2]C,1.3
CC/C=C\C[SiH2]C,1.4
CC[C@H]1C[C@@H]1[SiH2]C,6.7

isomer,energy
C=C(C#N)C(C)=N,0.0
CC1=C(C#N)CN1,14.2
CC1=NCC1=C=N,35.9
C=C1[NH2+]C[C-]1C#N,56.0